Computed reactions and their energies (gas phase, electronic energies; products apart; closed-shell steps only; ±0.6 kcal/mol)

N=NC1OCO1
  C=O.N=NC=O   ΔE -1 kcal/mol  (retro-[2+2] cycloaddition)
  N#N.[CH]OCO   ΔE -14 kcal/mol  (loss of nitrogen)

* * *

N#C[C@@]1(Br)[C@@H]2C[C@@]21O
  C=C(O)/C=C(/Br)C#N   ΔE -31 kcal/mol
  C=C(O)/C=C(\Br)C#N   ΔE -30 kcal/mol
  N=C=C(Br)C1CC1=O   ΔE 10 kcal/mol
  C=CC(Br)([C]O)C#N   ΔE 18 kcal/mol
  N#CC1(Br)CCC1=O   ΔE -35 kcal/mol
  C[C@@H]1C(=O)[C@@]1(Br)C#N   ΔE -13 kcal/mol

* * *

C[C@@H](O)C(=O)[C@H]1CCN1
  C[C@@H](O)[C@@]1(O)[C@H]2CCN21   ΔE 22 kcal/mol
  CC(O)/C(O)=C1/CCN1   ΔE 12 kcal/mol  ([1,3] hydrogen shift)

* * *

C=[B-](C(=O)OC#N)C1=[O+]C1
  N#COC(=O)[B-]1(C#[O+])CC1   ΔE -56 kcal/mol